Computed reactions, easiest found (gas phase, electronic energies; reactants and products apart; closed-shell steps only; machine-learned potential)

reactant: C/N=C(\S)N=N.ClPC1CC1
product: C/N=C(\S)[N-][NH2+]P(Cl)C1CC1
reaction energy: -16.9 ± 0.8 kcal/mol
barrier: 24.7 ± 0.8 kcal/mol

reactant: C/N=C(\S)N=N.ClPC1CC1
product: CN/C(S)=N\NP(Cl)C1CC1
reaction energy: -37.6 ± 0.8 kcal/mol
barrier: 28.2 ± 0.8 kcal/mol

reactant: C/N=C(\S)N=N.ClPC1CC1
product: CN/C(S)=N\NC1(PCl)CC1
reaction energy: -22.1 ± 0.8 kcal/mol
barrier: 41.2 ± 0.8 kcal/mol

reactant: C/N=C(\S)N=N.ClPC1CC1
product: CN1CC(PCl)CNN=C1S
reaction energy: -36.7 ± 0.8 kcal/mol
barrier: 71.7 ± 2.2 kcal/mol

reactant: NCOCC(S)=C=CO
product: O/C=[C-]/C1(S)COC[NH2+]1
reaction energy: 34.5 ± 0.6 kcal/mol
barrier: 37.3 ± 0.6 kcal/mol

reactant: NCOCC(S)=C=CO
product: NCOCC#CC=O.S
reaction energy: 15.1 ± 0.6 kcal/mol
barrier: 46.5 ± 0.6 kcal/mol

reactant: NCOCC(S)=C=CO
product: C#CC(=S)COCN.O
reaction energy: 13.7 ± 0.6 kcal/mol
barrier: 53.8 ± 0.6 kcal/mol

reactant: NCOCC(S)=C=CO
product: C=N.OC=C=C(S)CO
reaction energy: 19.6 ± 0.6 kcal/mol
barrier: 54.0 ± 0.6 kcal/mol

reactant: NCOCC(S)=C=CO
product: COCN.OC=C=C=S
reaction energy: 14.8 ± 0.6 kcal/mol
barrier: 84.2 ± 0.6 kcal/mol

reactant: C=C1NOCO1.O=C1OC1(F)Cl
product: F[C@@]1(Cl)O[C@]12OCO[C@]1(CN1)O2
reaction energy: -34.7 ± 0.8 kcal/mol
barrier: 38.0 ± 0.9 kcal/mol

reactant: CCC(CO)/C(O)=C(/C)SC
product: C=O.CC/C=C(/O)C(C)SC
reaction energy: 25.9 ± 0.8 kcal/mol
barrier: 49.0 ± 0.8 kcal/mol

reactant: CCC(CO)/C(O)=C(/C)SC
product: C=C.CSC(C)/C(O)=C/CO
reaction energy: 28.6 ± 0.8 kcal/mol
barrier: 63.1 ± 0.8 kcal/mol

reactant: CCC(CO)/C(O)=C(/C)SC
product: CC[C@@H](CO)[C@@]1(O)SC1(C)C
reaction energy: -0.1 ± 0.8 kcal/mol
barrier: 70.7 ± 0.8 kcal/mol

reactant: CCC(CO)/C(O)=C(/C)SC
product: CC[C@@H]1CO[C@@](C)(SC)[C@H]1O
reaction energy: -5.8 ± 0.8 kcal/mol
barrier: 87.0 ± 0.8 kcal/mol

reactant: CCC(CO)/C(O)=C(/C)SC
product: CCCCO.CSC(C)=C=O
reaction energy: 22.4 ± 0.8 kcal/mol
barrier: 93.7 ± 0.8 kcal/mol

reactant: C#CSC1=NCC1
product: C#CSC(=C)N=C
reaction energy: -0.9 ± 0.5 kcal/mol
barrier: 35.5 ± 0.5 kcal/mol

reactant: C#CSC1=NCC1
product: C=C1SC12CC=N2
reaction energy: -8.4 ± 0.5 kcal/mol
barrier: 51.8 ± 0.5 kcal/mol

reactant: C#CSC1=NCC1
product: C#CSC#N.C=C
reaction energy: 9.7 ± 0.5 kcal/mol
barrier: 75.5 ± 0.5 kcal/mol

reactant: C#CSC1=NCC1
product: C#C.S=C1CC=N1
reaction energy: 21.9 ± 0.5 kcal/mol
barrier: 78.4 ± 0.6 kcal/mol

reactant: C#CSC1=NCC1
product: C=C=S.C=CC#N
reaction energy: -17.6 ± 0.5 kcal/mol
barrier: 87.3 ± 0.6 kcal/mol

reactant: C=C=C(C)C(C)(C)F
product: C=C=C(C)C(=C)C.F
reaction energy: 13.4 ± 0.6 kcal/mol
barrier: 55.2 ± 0.6 kcal/mol

reactant: C=C=C(C)C(C)(C)F
product: C#CC(C)=C(C)C.F
reaction energy: 14.5 ± 0.6 kcal/mol
barrier: 62.8 ± 0.6 kcal/mol

reactant: C=C=C(C)C(C)(C)F
product: C=C(C)F.CC#CC
reaction energy: 23.3 ± 0.6 kcal/mol
barrier: 63.2 ± 0.6 kcal/mol

reactant: C=C=C(C)C(C)(C)F
product: CC1=C(CF)C1(C)C
reaction energy: 22.4 ± 0.6 kcal/mol
barrier: 77.2 ± 0.6 kcal/mol

reactant: C=C=C(C)C(C)(C)F
product: C=C(C)/C(C)=C(\C)F
reaction energy: -11.1 ± 0.6 kcal/mol
barrier: 89.0 ± 0.6 kcal/mol

reactant: C=C=C(C)C(C)(C)F
product: CC1=C(C)C(C)(F)C1
reaction energy: -9.6 ± 0.6 kcal/mol
barrier: 93.1 ± 0.7 kcal/mol

reactant: N#COC(S)S.O=C1C=CSC1
product: N#CO[C@@H](S)S[C@H]1CC(=O)CS1
reaction energy: -15.9 ± 0.8 kcal/mol
barrier: 34.5 ± 0.9 kcal/mol

reactant: N#COC(S)S.O=C1C=CSC1
product: SC(S)OC1=NC2C=C(CS2)O1
reaction energy: 44.5 ± 0.8 kcal/mol
barrier: 57.6 ± 0.8 kcal/mol

reactant: CC(Br)C#CN=O
product: CC=C=C(Br)N=O
reaction energy: -11.9 ± 0.5 kcal/mol
barrier: 38.0 ± 0.5 kcal/mol

reactant: CC(Br)C#CN=O
product: C/C(Br)=C\C#[N+][O-]
reaction energy: -35.1 ± 0.5 kcal/mol
barrier: 38.5 ± 0.5 kcal/mol

reactant: CC(Br)C#CN=O
product: ON=C=C1CC1Br
reaction energy: -3.6 ± 0.5 kcal/mol
barrier: 67.2 ± 0.5 kcal/mol